Isomers, calculated energies in kJ/mol (gas phase, no zero-point energy; best shapes found; ±3 kJ/mol)

C=C1CC[C@@H](O)[C@H](C=O)C1 < CCC1=C[C@H](C=O)[C@@H](O)C1 < O[C@H]1C=C[C@]2(CC1)C[C@@H]2O < O[C@H]1CC2=C[C@@H]1[C@H](O)CC2
0, 11, 75, 182

---

ClC12CCC=C1COC2 < C=CC(=C)C(C)(Cl)C=O < C=C[C@]12COC[C@@]1(Cl)C2 < C=C=C(C)C(C)(Cl)C=O < C=C=C1COCC1(C)Cl < C=C(Cl)COCC#CC
0, 46, 79, 87, 99, 180